Retro-[4+2] cycloaddition: 6 computed examples (gas phase, no zero-point energy; products apart; closed-shell steps only; from a machine-learned potential, ±0.6 kcal/mol)

barrier, reaction energy in kcal/mol
CNC1=C(OC)OCNC1 → C=C(NC)C(=O)OC.C=N: 29.8, -2.6
ClC1=C(Cl)OC=NC1 → C#N.C=C(Cl)C(=O)Cl: 36.9, 6.3
CC1C=C=C(N)OC1 → C/C=C/C#CN.C=O: 44.7, 18.0
N=CC1OCC(S)=NO1 → C=C(S)N=O.N=CC=O: 48.9, 29.4
COCC1=CCC=C(C)S1 → C#CCOC.C=CC(C)=S: 74.6, 58.2
ClC1=C(Cl)OC=NC1 → C=NC=O.ClC#CCl: 83.5, 60.2